Lowest calculated barriers found (gas phase, no zero-point energy; relative to the pair in contact; products in contact; from a machine-learned potential)

reaction, barrier, reaction energy (kcal/mol)
CCC#N.[CH2-]C#N>>CC#N.C[CH-]C#N  10.9 ± 0.5  2.1 ± 0.5
CCC#N.[CH2-]C#N>>CCCC#N.[C-]#N  38.2 ± 0.5  -19.4 ± 0.5
CCC#N.[CH2-]C#N>>CC/[C-]=N\CC#N  40.2 ± 0.5  26.1 ± 0.5
CCC#N.[CH2-]C#N>>C#C[N-]C(=N)CC  51.4 ± 0.5  14.3 ± 0.5
COCC#N.[Cl-]>>COCCl.[C-]#N  41.7 ± 0.5  30.9 ± 0.4
COCC#N.[Cl-]>>CCl.N#CC[O-]  75.1 ± 0.4  32.1 ± 0.4
COCC#N.[Cl-]>>C=O.CC#N.[Cl-]  76.9 ± 2.0  3.9 ± 0.5
C=[OH+].N#CCBr>>OC[N+]#CCBr  14.4 ± 0.4  -1.5 ± 0.4
C=[OH+].N#CCBr>>O=C[N+]#CCBr.[H][H]  59.1 ± 0.4  35.0 ± 0.4
C=[OH+].N#CCBr>>BrC1=[NH+]C1.C=O  67.0 ± 0.5  34.1 ± 0.4